[4+2] cycloaddition, calculated barrier and reaction energy (electronic energies, gas phase; relative to separate molecules; machine-learned potential, ±0.8 kcal/mol)

(barrier, reaction energy; kcal/mol)
C=NC(=S)Cl.O=N[C@H]1[C@@H]2O[C@H]12 → ClC1=NCN([C@@H]2[C@H]3O[C@H]32)OS1: 5.5, -27.5
CC1=CC(O)C1.CC1C=NN=C1 → C[C@H]1[C@H]2N=N[C@@H]1[C@]1(C)C[C@@H](O)[C@H]21: 19.1, -30.6
CC1=CC(O)C1.CC1C=NN=C1 → C[C@H]1[C@@H]2N=N[C@H]1[C@@]1(C)C[C@@H](O)[C@@H]21: 23.3, -30.2
C#C/C(Cl)=C\C.CC1=C(C)C1=S → C#C[C@]1(Cl)[C@H](C)SC2=C(C)[C@@]21C: 28.4, -8.2
BrC1=CONC1.CC=C=C=CO → C[C@H]1C#C[C@@H](O)[C@@H]2ONC[C@]12Br: 34.1, -12.2
CC(C)=NC=N.FC/C(Cl)=C\Cl → CC1(C)N=CN[C@](Cl)(CF)[C@@H]1Cl: 52.2, -41.4